Computed reactions and their energies (electronic energies, gas phase; products in contact; machine-learned potential, ±0.6 kcal/mol)

{
  "reactant": "C/C(C#N)=N\\[C@@H]1O[C@H]1C",
  "reactions_kcal_mol": [
    {
      "product": "CC(=O)/C=N\\C(C)C#N",
      "reaction_energy": -17
    },
    {
      "product": "C=C(C#N)/N=C\\C(C)O",
      "reaction_energy": -8
    }
  ]
}


{
  "reactant": "COCO/C(C)=N\\[N+]#N",
  "reactions_kcal_mol": [
    {
      "product": "COCN1N=[N+]=C(C)O1",
      "reaction_energy": 22
    },
    {
      "product": "C=C(N=[N+]=[N-])OC[OH+]C",
      "reaction_energy": 37,
      "type": "[1,5] hydrogen shift"
    },
    {
      "product": "CC#[NH+].COC=O.N#N",
      "reaction_energy": -63
    }
  ]
}